Computed barriers for different R in [R]COC(=O)O (gas phase, no zero-point energy; closed-shell steps only; lowest routes found; from a machine-learned potential)

R = cyanomethyl: N#CCCOC(=O)O → N#CCC1OC1(O)O

| R | barrier (eV) | reaction energy (eV) |
|---|---|---|
| bromo | 3.51 ± 0.02 | +1.49 ± 0.02 |
| trifluoromethyl | 3.53 ± 0.03 | +1.56 ± 0.03 |
| chloro | 3.56 ± 0.02 | +1.48 ± 0.02 |
| dimethylphosphino | 3.60 ± 0.02 | +1.43 ± 0.02 |
| cyanomethyl | 3.83 ± 0.02 | +1.52 ± 0.02 |
| H | 3.88 ± 0.01 | +1.61 ± 0.01 |